Calculated reaction energies (gas phase, electronic energies; relative to separate molecules; products apart, ions in contact; closed-shell steps only; machine-learned potential)

reaction, reaction energy (kJ/mol)
Clc1[nH+][c-]co1.N/N=C\COCl>>Cl.N/N=C\COc1coc(Cl)n1,-381 ± 4
Clc1[nH+][c-]co1.N/N=C\COCl>>Clc1ncco1.N/N=C\COCl,-207 ± 4
C=C1C(COC)=CC=CC1Br>>C=C1C=CC=CC1(Br)COC,8 ± 3
C=C1C(COC)=CC=CC1Br>>C/[O+]=C\c1ccccc1C.[Br-],47 ± 4
NN1[C@H](Br)O[C@]1(Br)C(F)(F)Br>>N/N=C\Br.O=C(Br)C(F)(F)Br,-24 ± 3
NN1[C@H](Br)O[C@]1(Br)C(F)(F)Br>>N/N=C/Br.O=C(Br)C(F)(F)Br,4 ± 3
NN1[C@H](Br)O[C@]1(Br)C(F)(F)Br>>N/N=C(/OC(Br)Br)C(F)(F)Br,-16 ± 3
NN1[C@H](Br)O[C@]1(Br)C(F)(F)Br>>N/N=C(\Br)C(F)(F)Br.O=CBr,-33 ± 3
NN1[C@H](Br)O[C@]1(Br)C(F)(F)Br>>NN1C(Br)OC(Br)(Br)C1(F)F,-69 ± 3
NN1[C@H](Br)O[C@]1(Br)C(F)(F)Br>>NN1C(Br)OC(F)(F)C1(Br)Br,-90 ± 3
C=C[C@H]1B[C@H]1O>>BC(O)C=C=C,-18 ± 2
C=C[C@H]1B[C@H]1O>>B/C(O)=C\C=C,-120 ± 2
C=C[C@H]1B[C@H]1O>>C/C=C\BC=O,-137 ± 2
C=C[C@H]1B[C@H]1O>>B/C(C=C)=C/O,-134 ± 2
C=C/C(=C\N)CO>>C/C=C(\C=N)CO,-4 ± 2
C=C/C(=C\N)CO>>C=O.CC=C=CN,154 ± 2
C=C/C(=C\N)CO>>CC1OC/C1=C/N,57 ± 2
C=C/C(=C\N)CO>>N/C=C1\CCOC1,-18 ± 2
C[Si](C)(C)C1CC=CC(=O)C1>>C=CC=C=O.C=C[Si](C)(C)C,209 ± 3
C[Si](C)(C)C1CC=CC(=O)C1>>C[Si](C)(C)C1C=CC=C(O)C1,37 ± 3
C[Si](C)(C)C1CC=CC(=O)C1>>C[Si](C)(C)[C@]12CC=C[C@@]1(O)C2,98 ± 3
C[Si](C)(C)C1CC=CC(=O)C1>>C[Si](C)(C)[C@H]1CC[C@H]2C(=O)[C@H]21,118 ± 3
C[Si](C)(C)C1CC=CC(=O)C1>>C.C=[Si](C)C1CC=CC(=O)C1,220 ± 3
C[Si](C)(C)C1CC=CC(=O)C1>>C/C=C\C(=O)/C=C\[Si](C)(C)C,85 ± 3
O=C(Cl)C1COC1>>C=CC(=O)Cl.C=O,33 ± 2
O=C(Cl)C1COC1>>Cl.O=C=C1COC1,143 ± 2
O=C(Cl)C1COC1>>O=C1COCC1Cl,-42 ± 2
O=C(Cl)C1COC1>>C=C(CO)C(=O)Cl,-55 ± 2
O=C(Cl)C1COC1>>ClC1COC1.[C-]#[O+],45 ± 2
C#CC1(C)CO1.CCC(O)SO>>CCC(O)S(=O)C=C=C(C)CO,-135 ± 4
C#CC1(C)CO1.CCC(O)SO>>C#C[C@](C)(O)CCC[C@@H](O)SO,-141 ± 4
CC1(O)CC=C(F)C(=O)C1>>C=C(O)/C(F)=C\CC(C)=O,70 ± 3
CC1(O)CC=C(F)C(=O)C1>>CC1=CC(=O)C(F)=CC1.O,31 ± 3
CC1(O)CC=C(F)C(=O)C1>>C=CC(F)C(=O)CC(C)=O,54 ± 3
CC1(O)CC=C(F)C(=O)C1>>C=C(O)C/C=C(/F)C(=C)O,131 ± 3
CC1(O)CC=C(F)C(=O)C1>>C[C@]12CC[C@](F)(O1)C(=O)C2,-18 ± 3
CC1(O)CC=C(F)C(=O)C1>>C[C@]12CC(=O)[C@H](F)[C@H](C1)O2,59 ± 3
CC1(O)CC=C(F)C(=O)C1>>CC(=O)C/C=C(/F)C(C)=O,31 ± 3
CC1(O)CC=C(F)C(=O)C1>>C/C=C(/F)C(=O)CC(C)=O,41 ± 3
CC1(O)CC=C(F)C(=O)C1>>C.O=C1CC=C(F)C(=O)C1,46 ± 3
C#C/N=C\C=C\C>>CC1C=C=NC=C1,29 ± 2
C=C(OCO)C(=O)OCC>>C=O.CCOC(=O)C(C)=O,26 ± 2
C=C(OCO)C(=O)OCC>>C=C(O)C(=O)OCC.C=O,39 ± 2
C=C(OCO)C(=O)OCC>>C=C.C=C(OCO)C(=O)O,72 ± 2
C=C(OCO)C(=O)OCC>>C[C@H]1OC(=O)[C@]1(C)OCO,-22 ± 2
C=C(OCO)C(=O)OCC>>CCOC1=C(OCO)CO1,191 ± 2
C=C1C(C)=CC/C1=C(/C)Cl>>C=C(Cl)C1=C(C)C(C)=CC1,2 ± 3
C=C1C(C)=CC/C1=C(/C)Cl>>C=C1C(C)=C[C@H]2[C@@H]1[C@]2(C)Cl,41 ± 3
C=C1C(C)=CC/C1=C(/C)Cl>>C=C=C1CC=C(C)C1=C.Cl,132 ± 3
C=C1C(C)=CC/C1=C(/C)Cl>>CC1=C(C)/C(=C(\C)Cl)C=C1,-7 ± 3